Loss of carbon dioxide: 10 computed examples (gas phase, no zero-point energy; products apart; closed-shell steps only; ±0.5 kcal/mol)

barrier, reaction energy in kcal/mol
CN(C)CC(=O)C(=O)O → CN(C)CC=O.O=C=O: 77, -5
O=C(O)C(=O)CS → O=C=O.O=CCS: 78, -6
N#CCC(=O)C(=O)O → N#CCC=O.O=C=O: 77, -8
O=C(O)C(=O)Cc1ccco1 → O=C=O.O[C]Cc1ccco1: 42, 45
CC(=O)CCC(=O)C(=O)O → CC(=O)CCC=O.O=C=O: 79, -6
O=C(O)C(=O)CF → O=C=O.O=CCF: 75, -9
N#CCC(=O)C(=O)O → N#CC[C]O.O=C=O: 40, 42
O=C(O)CC(=O)C(=O)O → C=C(O)C(=O)O.O=C=O: 31, -5
O=c1ooc(=S)s1 → O=C=O.S=C1OS1: 10, -33
COCC(=O)C(=O)O → COCC=O.O=C=O: 80, -6